Addition, calculated barrier (gas phase, no zero-point energy; relative to separate molecules; closed-shell steps only)

(barrier; kcal/mol)
C=C1OCS1.COC1=C2CC21>>CO[C@]1(C[C@H]2OCS2)C2=C[C@H]21  24.1 ± 0.8
Cc1co[nH]sn1C#N.NC1(P)CNN1>>Cc1co[nH]sn1C(=N)PC1(N)CNN1  41.4 ± 1.1
C#CC#CPC.O=C1NCC1Cl>>C=C(C#CPC)C1(Cl)CNC1=O  54.0 ± 2.2
C#CSNC.C/C=C(/S)CBr>>C=CC(S)(/C=C/SNC)CBr  28.6 ± 0.8
C/C=C(\C)CC.O=C1CN1>>C=C(CC)[C@H](C)[C@@]1(O)CN1  28.8 ± 0.7
CN(S)OC=S.O/N=C(\O)Br>>CN(S)OC(S)O/N=C(\O)Br  34.1 ± 0.8
C#CC1CC1=C.C1=CNOC1>>C=C1C[C@H]1/C=C/[C@@H]1C=NOC1  28.9 ± 0.8
CN/C(O)=N\O.N=C(O)C(=O)O>>CNC(O)(N=O)C(O)(O)C(=N)O  40.9 ± 0.8
C=C(Br)OCF.C=NC(C)N=S>>C=N/C(C)=N/SCC(Br)OCF  13.7 ± 2.2
CC1=CC(F)C1.N=C1CC12CS2>>C=C1C[C@H](F)[C@H]1N[C@@H]1C[C@@]12CS2  37.4 ± 0.8
CN(S)OC=S.O/N=C(\O)Br>>CN(S)O[C@H](S)[C@](O)(Br)N=O  37.1 ± 0.8
C/C(S)=C\C#N.CC1=C(F)C1F>>CC(=S)[C@H](C#N)[C@]1(F)[C@@H](C)[C@@H]1F  23.0 ± 0.8
C=C(C#N)CCl.CNC(=O)S>>C=C(CCl)C(=N)O/C(S)=N\C  45.7 ± 0.8
CN(C=S)SS.CSCOCBr>>CSCO[C@H](Br)[C@@H](S)N(C)SS  74.9 ± 0.9
C/N=C(\C)CS.CCC(N)NP>>CC[C@H](N)NPN(C)[C@@H](C)CS  38.7 ± 0.9
Cl/C=C\Cl.S=NC#CS>>S=[N+]=C=C([S-])C(Cl)CCl  14.6 ± 2.1
NC1PC12CC2.O=C1CC=CC1>>O=C1CC[C@H](N[C@H]2PC23CC3)C1  54.7 ± 0.8
OB1CC=CO1.OCCC1[BH2-][NH2+]1>>OB1CC[C@H](OCC[C@H]2[BH2-][NH2+]2)O1  50.8 ± 0.8
OB1CC=CO1.OCCC1[BH2-][NH2+]1>>OCCC1[BH2-][NH+]1C1CCB(O)O1  60.1 ± 0.8
Cc1ccoc1O.O/C(F)=C\CS>>C[C@H]1C=CO[C@]1(O)[C@@H](CS)C(=O)F  27.7 ± 0.9
C#CC1CC=N1.NP1CO1>>C1=NC(/C=C\NP2CO2)C1  75.1 ± 0.7
Cc1ccoc1O.O/C(F)=C\CS>>C[C@]1([C@H](CS)[C@@H](O)F)C=COC1=O  31.6 ± 0.9
C1=C2CN=C2C1.CP1[C@H]2CC[C@H]21>>CP1[C@H]2CC[C@]21[C@@H]1CC2=C1CN2  51.9 ± 0.8
C=CC1=CN1.O=CC#CBr>>OC=C=C(Br)C/C=C1C=N/1  15.5 ± 0.7